Calculated reactions, lowest barriers found (gas phase, no zero-point energy; products apart; closed-shell steps only; from a machine-learned potential)

product, barrier, reaction energy (eV)

**FC(F)[C@@H]1N[C@@H]1c1ccco1**
FC(F)[CH-]/[NH+]=C/c1ccco1	1.60 ± 0.03	0.54 ± 0.03
FC(F)=CN/C=C1/CC=CO1	3.31 ± 0.04	0.70 ± 0.03
NC(C=C(F)F)c1ccco1	3.39 ± 0.09	-0.23 ± 0.03
F.F/C=C1\NC1c1ccco1	3.52 ± 0.03	1.35 ± 0.03
FC(F)[C@H]1[C@@H]2N1[C@@]21C=CCO1	3.65 ± 0.03	1.45 ± 0.03

---

**COC[C@@H]1N[C@H]1C=O**
COC/C=[NH+]/C=C\[O-]	1.76 ± 0.02	0.21 ± 0.02
COC/C=[NH+]\C=C\[O-]	1.86 ± 0.03	0.46 ± 0.02
COCC(=N)/C=C\O	2.78 ± 0.09	-0.92 ± 0.02
COCC1N/C1=C/O	3.26 ± 0.02	1.01 ± 0.02
CO/C=C\C(N)C=O	3.30 ± 0.02	-0.42 ± 0.02

---

**S[C@@H]1N[C@@H]1c1ccccc1**
S=CN/C=C1/C=CC=CC1	1.63 ± 0.03	0.08 ± 0.03
S=CN/C=C1\C=CC=CC1	2.14 ± 0.03	0.17 ± 0.03
N/C(=C/S)c1ccccc1	2.72 ± 0.09	-0.71 ± 0.03
NC(C=S)c1ccccc1	2.76 ± 0.03	-0.48 ± 0.03
S/C=N/Cc1ccccc1	2.91 ± 0.03	-0.52 ± 0.03
C1=NC1c1ccccc1.S	3.02 ± 0.03	1.15 ± 0.03
C1=C[C@H]2[C@H]3N[C@H]3S[C@@H]2C=C1	3.16 ± 0.10	0.92 ± 0.03
S=CN[C@H]1[C@@H]2C=CC=C[C@@H]21	3.21 ± 0.09	0.55 ± 0.03

---

**COc1ccc([C@@H]2N[C@H]2C2CC2)cc1**
COc1ccc(/C=[NH+]/[CH-]C2CC2)cc1	1.75 ± 0.04	0.69 ± 0.04
COc1ccc(/C=N/CC2CC2)cc1	2.95 ± 0.04	-0.57 ± 0.04

---

**COC[C@@H]1N[C@H]1C1CC1**
COCCC(=N)C1CC1	2.78 ± 0.09	-0.83 ± 0.03
COCC1[NH2+][C-]1C1CC1	2.92 ± 0.03	2.18 ± 0.03
COC/C=N/CC1CC1	3.00 ± 0.03	-0.38 ± 0.03
COCC(N)C=C1CC1	3.17 ± 0.03	-0.04 ± 0.03
CC/C=C1/NC1COC	3.23 ± 0.09	0.08 ± 0.03
C=C1NC1C1CC1.CO	3.50 ± 0.03	1.14 ± 0.03

---

**COC(=O)[C@@H]1N[C@H]1CC(C)=O**
CO/C([O-])=C/[NH+]=C/CC(C)=O	1.94 ± 0.03	0.46 ± 0.03
COC(=O)C(N)/C=C\C(C)=O	2.49 ± 0.03	-0.25 ± 0.03